Lowest calculated barriers found (electronic energies, gas phase; products apart; closed-shell steps only)

Reactions of CNCC1=CCC1C
→ C=C/C(=C/C)CNC: activation energy 33.9 ± 0.6 kcal/mol, ΔE = -8.6 ± 0.6 kcal/mol
→ C=C/C(=C\C)CNC: activation energy 39.8 ± 0.6 kcal/mol, ΔE = -8.1 ± 0.6 kcal/mol

* * *

Reactions of CN[C@]1(C)NN[Si@H](C)O1
→ CN/C(C)=[NH+]\N[SiH](C)[O-]: activation energy 17.4 ± 0.6 kcal/mol, ΔE = 16.7 ± 0.7 kcal/mol

* * *

Reactions of ON1CCSC1CCF
→ FCCC1=NCCS1.O: activation energy 62.1 ± 0.6 kcal/mol, ΔE = -31.3 ± 0.6 kcal/mol
→ C=CC1SCCN1O.F: activation energy 66.9 ± 0.6 kcal/mol, ΔE = 14.4 ± 0.6 kcal/mol
→ C=CN(O)C(S)CCF: activation energy 81.5 ± 2.1 kcal/mol, ΔE = 18.5 ± 0.6 kcal/mol
→ OCN1CSC1CCF: activation energy 90.4 ± 0.7 kcal/mol, ΔE = -8.7 ± 0.6 kcal/mol
→ FCC[CH-][S+]1CCNO1: activation energy 102.4 ± 0.7 kcal/mol, ΔE = 46.4 ± 0.6 kcal/mol
→ O=NCCSCCCF: activation energy 105.6 ± 0.6 kcal/mol, ΔE = 21.5 ± 0.6 kcal/mol
→ CCSC(CCF)N=O: activation energy 110.6 ± 0.6 kcal/mol, ΔE = 19.1 ± 0.6 kcal/mol

* * *

Reactions of C[C@]12OCC[C@@]1(C)[C@@H](N)O2
→ CC(=O)C(C)(C=N)CCO: activation energy 40.3 ± 0.7 kcal/mol, ΔE = 6.9 ± 0.8 kcal/mol
→ CC(=O)OCC/C(C)=C\N: activation energy 41.6 ± 0.7 kcal/mol, ΔE = -7.2 ± 0.8 kcal/mol
→ CC1=C(C)OCC1.NC=O: activation energy 43.7 ± 0.7 kcal/mol, ΔE = 4.1 ± 0.7 kcal/mol
→ CC(=O)[C@@]1(C)CCO[C@@H]1N: activation energy 78.1 ± 0.7 kcal/mol, ΔE = -4.6 ± 0.7 kcal/mol
→ C=C[C@@]1(C)[C@@H](N)O[C@@]1(C)O: activation energy 92.5 ± 0.7 kcal/mol, ΔE = 15.3 ± 0.7 kcal/mol
→ C[C@H]1CCO[C@]1(C)OC=N: activation energy 94.0 ± 0.7 kcal/mol, ΔE = -0.1 ± 0.7 kcal/mol